Lowest calculated barriers found (gas phase, electronic energies; reactants and products apart; closed-shell steps only)

product, barrier, reaction energy (kcal/mol)

Start: CC1(C)ONCC1(N)P
CC(C)=O.N=C(P)CN	44 ± 1	-19 ± 1
CC(C)(O)C1(N)CNP1	62 ± 2	-32 ± 1
CC(C)(O)C(N)(P)C=N	64 ± 2	-31 ± 1
C=N.CC(C)(O)C(=N)P	66 ± 1	-7 ± 1
CC1(C)ONC=C1P.N	73 ± 1	11 ± 1
CNOC(C)(C)C(=N)P	101 ± 1	11 ± 1
Start: CCC#CNOC
C=O.CCC=C=N	24 ± 1	-38 ± 1
CC=C=C=N.CO	64 ± 1	-20 ± 1
Start: C[C@@H]1SP(C)[C@@]1(C)Cl
C/C=C(\C)Cl.CP=S	47 ± 1	26 ± 1
C=C1C(C)SP1C.Cl	58 ± 1	22 ± 1
CC1SP(Cl)C1(C)C	59 ± 1	-16 ± 1
C=P[C@@](C)(Cl)[C@H](C)S	65 ± 1	29 ± 1
CPC(C)(Cl)C(C)=S	71 ± 2	21 ± 1
Start: CC1(C#N)C2=C1OCC2
C/C(C#N)=C1\[C]OCC1	9 ± 1	-26 ± 1
CC(=C=N)C1=C=CCO1	55 ± 1	5 ± 1
Start: N[SiH2]C#CN=O
N/[SiH]=C/C#[N+][O-]	39 ± 1	-13 ± 1
N#CC(=O)[SiH2]N	70 ± 1	-73 ± 1
C#CN=O.N=[SiH2]	81 ± 1	64 ± 1
Start: BOCN=O.C[C@@H](Cl)[C@H](O)F
BOC.C[C@@H](Cl)[C@@H](F)ON=O	59 ± 1	10 ± 1
Start: CC1=C(Br)C(F)CC1
CC1=C(Br)C=CC1.F	56 ± 1	11 ± 1
CC1=CCC=C1Br.F	58 ± 1	11 ± 1
CC1(F)CCC=C1Br	60 ± 1	0 ± 1
Start: ONC1(Cl)CCO1
Cl.O/N=C1/CCO1	23 ± 1	7 ± 1
[O-]/[NH+]=C(/Cl)CCO	30 ± 1	-4 ± 1
O=C(CCCl)NO	46 ± 1	-30 ± 1
OCC/C(Cl)=N/O	51 ± 1	-17 ± 1
C=C.O=C(Cl)NO	58 ± 1	-2 ± 1
OCC/C(Cl)=N\O	59 ± 1	-13 ± 1
OC1(Cl)CCON1	70 ± 1	-17 ± 1
CCO/C(Cl)=N\O	92 ± 1	-6 ± 1